Easiest reactions found, calculated (electronic energies, gas phase; reactants and products apart; from a machine-learned potential)

Reactions of CC=O.O=P(O)(O)O

| product | barrier (eV) | reaction energy (eV) | kind |
|---|---|---|---|
| CC(O)OP(=O)(O)O | 0.10 ± 0.02 | -0.62 ± 0.02 | addition |
| C=CO.O=P(O)(O)O | 0.53 ± 0.02 | 0.40 ± 0.02 |  |
| C.O=COP(=O)(O)O | 2.76 ± 0.02 | -0.24 ± 0.02 |  |

Reactions of CN(C)CC=O.c1ccncc1

| product | barrier (eV) | reaction energy (eV) | kind |
|---|---|---|---|
| CN(C)C[C@H]1O[C@@H]2C=C[C@H]1N=C2 | 1.61 ± 0.04 | 0.70 ± 0.04 | [4+2] cycloaddition |
| CN(C)CC(=O)C1C=CCC=N1 | 2.32 ± 0.04 | 0.22 ± 0.04 | addition |
| CN(CC=O)CC1C=CCC=N1 | 3.16 ± 0.04 | 0.43 ± 0.04 | addition |

Reactions of O=CCS.c1ccncc1

| product | barrier (eV) | reaction energy (eV) | kind |
|---|---|---|---|
| SC[C@H]1O[C@@H]2C=C[C@H]1C=N2 | 1.58 ± 0.03 | 0.62 ± 0.03 | [4+2] cycloaddition |
| SC[C@H]1O[C@@H]2C=C[C@H]1N=C2 | 1.66 ± 0.03 | 0.67 ± 0.03 | [4+2] cycloaddition |
| SCC1OC2C=CN1C=C2 | 2.15 ± 0.03 | 1.43 ± 0.03 | [4+2] cycloaddition |
| S/C=C/OC1C=CN=CC1 | 2.42 ± 0.03 | 1.12 ± 0.03 | addition |
| O=CCSC1CC=CC=N1 | 2.56 ± 0.03 | 0.39 ± 0.03 | addition |
| O=C[C@H](S)[C@H]1C=CCC=N1 | 2.63 ± 0.09 | 0.33 ± 0.03 | addition |

Reactions of CSCC=O.c1ccncc1

| product | barrier (eV) | reaction energy (eV) | kind |
|---|---|---|---|
| CSC[C@H]1O[C@H]2C=C[C@@H]1N=C2 | 1.70 ± 0.03 | 0.74 ± 0.04 | [4+2] cycloaddition |
| CSCC(=O)C1C=CCC=N1 | 2.24 ± 0.04 | 0.14 ± 0.03 | addition |
| CS/C=C\OC1CC=CC=N1 | 2.53 ± 0.03 | 0.96 ± 0.03 | addition |